CC=O with 11 partners: lowest computed barriers found (gas phase, no zero-point energy; relative to the pair in contact; products in contact; closed-shell steps only; machine-learned potential)

hydroperoxide ion: C=C[O-].OO, barrier 0.03 ± 0.01 eV, ΔE -0.67 ± 0.01 eV
dihydrogen phosphate: CC(O)OP(=O)([O-])O, barrier 0.21 ± 0.02 eV, ΔE -0.40 ± 0.02 eV
acetaldehyde enolate: CC([O-])CC=O, barrier 0.28 ± 0.01 eV, ΔE 0.01 ± 0.01 eV
hydroxide: C[C-]=O.O, barrier 0.33 ± 0.01 eV, ΔE 0.23 ± 0.01 eV
cyanomethanide: C=C[O-].CC#N, barrier 0.38 ± 0.02 eV, ΔE -0.49 ± 0.02 eV
methanethiolate: C=C[O-].CS, barrier 0.62 ± 0.02 eV, ΔE 0.47 ± 0.02 eV
azide ion: CC1[N-]N=NO1, barrier 1.32 ± 0.02 eV, ΔE 1.22 ± 0.02 eV
nitrite: CC(=O)[O-].N=O, barrier 1.78 ± 0.02 eV, ΔE -0.71 ± 0.09 eV
nitronium: C=CO[N+](=O)O, barrier 2.02 ± 0.02 eV, ΔE 1.03 ± 0.02 eV
chloride: [O-]CCCl, barrier 3.39 ± 0.01 eV, ΔE 1.96 ± 0.01 eV
bromide: [O-]CCBr, barrier 3.45 ± 0.01 eV, ΔE 2.16 ± 0.01 eV